Computed activation energies (gas phase, electronic energies; from a machine-learned potential, ±0.6 kcal/mol)

CC/N=N\C#CC(C)Br

| product | barrier (kcal/mol) | kind |
|---|---|---|
| CC=C=C(Br)/N=N\CC | 39 | [1,3] shift of a group |
| C/C=N/N=C=CC(C)Br | 40 | [1,5] hydrogen shift |
| CCC#CC(C)Br.N#N | 63 | loss of nitrogen |